Isomers by computed energy, kcal/mol (electronic energies, gas phase; best shapes found)

isomer,energy
C1=N[SiH2]OCN1,0.0
C1=NCON[SiH2]1,76.7 ± 0.4
C1NC2[SiH2]N2O1,107.2 ± 0.4
[SiH2-][N+]1=CNCO1,109.9 ± 0.4

---

isomer,energy
C/C=C/CC(=O)N(C)COC(C)=O,0.0
CC(=O)OCN(C)C(=O)CC1CC1,7.6 ± 0.9
CC(=O)OCN(C)/C(O)=C/C1CC1,27.4 ± 0.9

---

isomer,energy
N#CC1=CCCS1(=O)=O,0.0
C/C=C\C(C#N)=S(=O)=O,31.0 ± 0.6
N#CC1=S(=O)(O)CC=C1,36.2 ± 0.6
N#CC1=CCC=S1(=O)O,43.0 ± 0.6

---

isomer,energy
C=C(C)C(F)OC,0.0
COC(F)=C(C)C,0.9 ± 0.5
CO[C@@]1(F)C[C@H]1C,10.3 ± 0.5